Computed reactions, easiest found (electronic energies, gas phase; relative to separate molecules; products apart, ions in contact; closed-shell steps only; machine-learned potential)

# CB1O[C@H]2P(O1)[C@]2(F)Cl

| product | reaction energy (kJ/mol) | barrier (kJ/mol) |
|---|---|---|
| C[B-]1(F)OC=C(Cl)P=[O+]1 | -102 ± 3 | 136 ± 3 |
| CB1OC=C(Cl)P(F)O1 | -174 ± 3 | 170 ± 9 |
| CB=O.O=P/C=C(\F)Cl | 135 ± 3 | 232 ± 9 |
| CB1O[C@H]2P(Cl)[C@@]2(F)O1 | -7 ± 3 | 244 ± 3 |
| CB1OP=C(C(F)Cl)O1 | -56 ± 3 | 263 ± 3 |

# NC(N)(P)S.S=C=NC=S

| product | reaction energy (kJ/mol) | barrier (kJ/mol) |
|---|---|---|
| NC(N)(P)SC(=S)/N=C\S | -55 ± 3 | 68 ± 3 |
| NC(N)(P)SC(S)N=C=S | -63 ± 3 | 116 ± 3 |
| NC(N)(P)S/C(S)=N\C=S | -17 ± 3 | 116 ± 3 |
| NC(N)(S)PS/C=N\C=S | -85 ± 3 | 147 ± 3 |

# CCCC1C(C)=C1Br

| product | reaction energy (kJ/mol) | barrier (kJ/mol) |
|---|---|---|
| C/C=C(Br)\C=C\CC | -138 ± 2 | 281 ± 2 |

# C[C@H]1C[C@H]2C[C@H]2[C@H]1S

| product | reaction energy (kJ/mol) | barrier (kJ/mol) |
|---|---|---|
| C[C@H]1C[C@@H](C)[C@H]2S[C@H]21 | -71 ± 2 | 241 ± 2 |
| C[C@H]1CC=CC[C@H]1S | -59 ± 2 | 268 ± 2 |
| C=C1CC[C@H](C)[C@@H]1S | -36 ± 2 | 278 ± 9 |
| CCC[C@H]1C[C@H]1C=S | 46 ± 2 | 309 ± 2 |

# C=C(S)C1=C=C(C=O)OCO1

| product | reaction energy (kJ/mol) | barrier (kJ/mol) |
|---|---|---|
| C=C1SC12C=C(C=O)OCO2 | -148 ± 3 | 30 ± 3 |
| C=C(S)C#CC(=O)C=O.C=O | 0 ± 3 | 109 ± 3 |
| C=C(S)C(=O)C#CC=O.C=O | -10 ± 3 | 116 ± 3 |

# CC(S)C=C=O.N/C(Br)=C(\O)Cl

| product | reaction energy (kJ/mol) | barrier (kJ/mol) |
|---|---|---|
| C[C@H](S)CC(=O)[C@](O)(Cl)C(=N)Br | -150 ± 4 | 132 ± 4 |
| C[C@H](S)[C@H]1C(=O)[NH2+][C-](Br)[C@@]1(O)Cl | 24 ± 4 | 166 ± 4 |
| C[C@H](S)[C@H](C=O)[C@](N)(Br)C(=O)Cl | -160 ± 4 | 169 ± 4 |
| CC(S)/C=C\[O-].[NH2+]=C(Br)C(=O)Cl | 81 ± 9 | 178 ± 4 |
| C[C@H](S)[C@@H](C=O)[C@@](O)(Cl)C(=N)Br | -122 ± 4 | 218 ± 4 |

# C=C1SCN1C.NC1=CC=NC1

| product | reaction energy (kJ/mol) | barrier (kJ/mol) |
|---|---|---|
| CN1CS[C@]1(C)[C@H]1C=C(N)C=N1 | -85 ± 4 | 91 ± 4 |
| CN1CS[C@H]1C[C@H]1C=NCC1=N | -63 ± 4 | 203 ± 4 |

# C#CN(N)C(O)Cl

| product | reaction energy (kJ/mol) | barrier (kJ/mol) |
|---|---|---|
| C#CN(N)C=O.Cl | -4 ± 2 | 74 ± 2 |
| C=C=NN.O=CCl | -18 ± 2 | 144 ± 2 |
| C#CNN.O=CCl | 51 ± 2 | 276 ± 2 |